Isomers by computed energy, eV (gas phase, electronic energies; best shapes found; ±0.03 eV)

CC(CC=O)OC(=O)CBr < CC(/C=C\O)OC(=O)CBr < C[C@H]1C=CO[C@@](O)(CBr)O1 < CC(CC=O)O/C(O)=C\Br
0.00, 0.39, 0.44, 1.10

O=C(Cl)[C@H]1CCNC[C@@H]1O < CNCCC(C=O)C(=O)Cl < C=NC[C@H](O)[C@H](C)C(=O)Cl < O/C(Cl)=C1/CCNCC1O < O[C@@]1(Cl)O[C@H]2CNCC[C@@H]21 < O=CCNCC/C=C(/O)Cl
0.00, 0.72, 0.76, 0.84, 1.41, 1.49

CC(=O)C(F)=C(C)C < C=C(C)/C(F)=C(/C)O ≈ C=C(O)C(F)=C(C)C < C=C(C)[C@]1(F)O[C@H]1C
0.00, 0.55, 0.55, 0.89

CC(CC#N)OC(=O)CCC=O < CC(CC#N)OC(=O)/C=C\CO < CC(CC#N)OC(=O)/C=C/CO < C[C@H](CC#N)OC(=O)C[C@@H]1CO1
0.00, 0.58, 0.59, 1.08

C=C(S)C(=O)SCCBr < CC(=S)C1(Br)OCCS1 < C=C(S)C1(Br)OCCS1 < C/C(S)=C(/Br)SCC=O < C=CSC(O)(Br)C(=C)S < C/C(S)=C(/Br)OCC=S
0.00, 0.35, 0.49, 0.52, 1.10, 1.36

CN[C@H]1CCCO[C@@]1(C)Br < CN[C@@H](CCC=O)[C@H](C)Br < C/N=C\CCCOC(C)Br < C=C(Br)C(CCCO)NC < CCCOC(C)(Br)/C=N\C
0.00, 0.40, 0.85, 0.91, 1.00

C=CC(=N)C(N)O < C/C=C(/N)OC=N < C=CC(N)(O)C=N < C=C[C@]1(N)O[C@@H]1N
0.00, 0.03, 0.10, 0.55

CC(=O)[C@H](C)O[C@H](F)NN < CO[C@H](C)[C@@H]1NN[C@H](F)O1 < CO/C(C)=C/OC(F)NN
0.00, 0.36, 1.11

CS/C=N/C(C)C=O < C=C1COC(SC)N1 < C/C(CO)=N\C1CS1 < CC/C(CO)=N\C=S < C=C(CO)/N=C/SC < CSC1CC(CO)=N1
0.00, 0.04, 0.11, 0.13, 0.26, 0.60

CSC(O)COC=O < CSC(CO)OC=O < CS[C@H]1CO[C@@H](O)O1
0.00, 0.09, 0.21